Calculated reactions, lowest barriers found (gas phase, electronic energies; relative to separate molecules; products apart, ions in contact; from a machine-learned potential)

**C=CCC(C)(S)N=C**
1. C=CCC/N=C(\C)S; ΔE = -3.5 ± 0.6 kcal/mol, Ea = 33.6 ± 0.6 kcal/mol
2. C=CCC(C)([S-])[NH+]=C; ΔE = +23.8 ± 0.6 kcal/mol, Ea = 34.6 ± 0.6 kcal/mol
3. C=N[C@@]1(C)C[C@H](C)S1; ΔE = -7.1 ± 0.6 kcal/mol, Ea = 53.7 ± 2.1 kcal/mol
4. C=CC.C=NC(C)=S; ΔE = +16.0 ± 0.6 kcal/mol, Ea = 74.9 ± 0.6 kcal/mol

---

**C=C1C(=N)N1/C(F)=C\C**
1. C=C(C#N)/N=C(/F)CC; ΔE = -57.1 ± 0.6 kcal/mol, Ea = 15.8 ± 0.6 kcal/mol
2. C=C1N=C(F)C(C)C1=N; ΔE = -61.5 ± 0.6 kcal/mol, Ea = 16.9 ± 0.6 kcal/mol

---

**C/N=C/OP.COC(F)C=N**
1. C/N=C/O[PH-].COC(F)C=[NH2+]; ΔE = +25.9 ± 0.8 kcal/mol, Ea = 37.3 ± 2.1 kcal/mol
2. C=N[C@@H](OP)[C@H](N)[C@@H](F)OC; ΔE = -13.6 ± 0.8 kcal/mol, Ea = 38.3 ± 0.8 kcal/mol
3. C=N[C@@H](NC[C@H](F)OC)OP; ΔE = -13.2 ± 0.8 kcal/mol, Ea = 39.4 ± 0.8 kcal/mol